Substituent effects on [R]C1CS1 with hydrogen fluoride, calculated (gas phase, no zero-point energy; relative to separate molecules; closed-shell steps only; lowest routes found; machine-learned potential)

R = fluoromethyl: F.FCC1CS1 → FCC(F)CS

R,barrier / kJ/mol,reaction energy / kJ/mol
fluoromethyl,212 ± 2,-42 ± 2
chloro,200 ± 2,-60 ± 1
hydroxymethyl,190 ± 2,-40 ± 2
fluoro,186 ± 2,-85 ± 2
trifluoromethyl,246 ± 2,-39 ± 2
benzyl,193 ± 3,-51 ± 3
chloromethyl,199 ± 2,-44 ± 2
carboxy,236 ± 2,-33 ± 2
2-hydroxyethyl,192 ± 2,-47 ± 2
silyl,206 ± 2,-18 ± 2
hydroxy,121 ± 2,-88 ± 2
bromo,207 ± 2,-55 ± 1